Isomers by computed energy, kcal/mol (gas phase, electronic energies; best shapes found; ±0.6 kcal/mol)

| isomer | energy |
|---|---|
| C[C@@]1(Cl)CC(=N)S[Si@H]1N | 0.0 |
| C[C@@](Cl)(CC#N)[Si@H](N)S | 1.4 |
| C[C@@](Cl)(CC#N)[Si@@H](N)S | 2.6 |
| N=C1CC(Cl)([SiH](N)S)C1 | 23.9 |
| NC1=C[C@@](Cl)([Si@H](N)S)C1 | 25.0 |
| N[C@]12C[C@](Cl)(C1)[Si@@H](S)N2 | 28.9 |
| N[Si]1(S)[NH2+][C-]2CC1(Cl)C2 | 61.7 |

---

| isomer | energy |
|---|---|
| C[C@H]1CC(=N)O[C@]1(C)F | 0.0 |
| C[C@@H](CC#N)[C@](C)(O)F | 2.8 |
| C[C@@H](C=C=N)[C@](C)(O)F | 28.6 |

---

| isomer | energy |
|---|---|
| CC(C)N1NC(=O)C1C | 0.0 |
| CC(=C=O)N(N)C(C)C | 23.7 |
| CC(C)N(N)C1CC1=O | 39.8 |

---

| isomer | energy |
|---|---|
| COC(=O)C(CCC=O)(OC)OC | 0.0 |
| COC(=O)C(/C=C/CO)(OC)OC | 12.3 |
| COC(=O)C(CC1CO1)(OC)OC | 22.0 |

---

| isomer | energy |
|---|---|
| C[C@@H]1S[C@H](O)CC[C@@H]1N | 0.0 |
| C[C@H](S)[C@@H](N)CCC=O | 10.6 |
| CCSC(O)CCC=N | 14.3 |
| CC[C@@H](O)S[C@@H](C)C=N | 16.4 |
| C[CH-][SH+]C(O)CCC=N | 72.5 |

---

| isomer | energy |
|---|---|
| COC1(OC)CC/C(=N/C(F)(F)F)O1 | 0.0 |
| COC(CCC#N)(OC)OC(F)(F)F | 5.8 |
| COC(CC=C=N)(OC)OC(F)(F)F | 33.3 |